Calculated reaction path (electronic energies, gas phase; machine-learned potential, ±0.5 kcal/mol)

CC12CCN1C=N2 → CC1=NC=NCC1 (ring opening)

Start (Å)
C -0.895 1.697 -0.189
C 0.062 0.552 -0.128
C -0.182 -0.720 -0.972
C -0.081 -1.546 0.321
N 0.162 -0.297 1.149
C 1.515 0.106 1.021
N 1.493 0.899 0.005
H -0.694 2.396 0.620
H -1.921 1.343 -0.110
H -0.773 2.218 -1.139
H -1.169 -0.740 -1.426
H 0.576 -0.895 -1.729
H 0.731 -2.268 0.382
H -1.010 -2.019 0.623
H 2.350 -0.204 1.638

Saddle point (Å), 28.1 kcal/mol above the start
C -0.869 1.579 -0.098
C 0.169 0.563 -0.380
C -0.131 -0.702 -1.092
C -0.131 -1.456 0.270
N 0.382 -0.564 1.358
C 1.465 0.203 1.062
N 1.489 0.812 -0.102
H -0.583 2.196 0.750
H -1.843 1.124 0.059
H -0.930 2.214 -0.987
H -1.082 -0.739 -1.618
H 0.696 -0.985 -1.735
H 0.442 -2.385 0.243
H -1.156 -1.689 0.536
H 2.250 0.350 1.801

Product (Å), -38.0 kcal/mol from the start
C -0.781 1.832 -0.840
C -0.023 0.735 -0.171
C -0.191 -0.679 -0.658
C -0.083 -1.603 0.541
N 1.119 -1.324 1.324
C 1.462 -0.097 1.355
N 0.770 1.007 0.797
H -0.562 2.785 -0.368
H -1.853 1.634 -0.801
H -0.505 1.875 -1.895
H -1.140 -0.800 -1.178
H 0.607 -0.899 -1.375
H -0.055 -2.646 0.234
H -0.951 -1.477 1.197
H 2.351 0.178 1.907

Bond lengths, start to saddle to product (Å; atoms in order): C2–N5 1.54, 2.08, 2.79


CSSCC(C)C → C=C(C)C.CSS

Start (Å)
C -1.116 -1.616 3.190
S -1.847 -0.121 2.484
S -1.653 -0.426 0.489
C 0.058 0.102 0.164
C 0.311 0.188 -1.339
C 1.806 0.335 -1.593
C -0.460 1.341 -1.972
H -1.623 -2.499 2.812
H -0.053 -1.667 2.970
H -1.256 -1.545 4.268
H 0.734 -0.621 0.622
H 0.210 1.073 0.637
H -0.024 -0.749 -1.796
H 2.364 -0.511 -1.192
H 2.187 1.244 -1.125
H 2.011 0.400 -2.662
H -1.531 1.251 -1.801
H -0.285 1.374 -3.047
H -0.131 2.291 -1.548

Saddle point (Å), 59.1 kcal/mol above the start
C -1.456 -2.950 2.266
S -2.424 -1.494 1.798
S -1.056 -0.257 0.986
C 0.709 1.585 0.490
C 0.532 1.013 -0.782
C 1.666 0.166 -1.331
C -0.242 1.817 -1.811
H -1.216 -3.540 1.386
H -0.544 -2.633 2.765
H -2.066 -3.540 2.949
H 1.481 1.234 1.159
H 0.105 2.420 0.816
H -0.349 0.090 -0.490
H 2.117 -0.433 -0.542
H 2.436 0.806 -1.764
H 1.308 -0.505 -2.111
H -1.088 2.324 -1.350
H -0.620 1.172 -2.603
H 0.406 2.566 -2.269

Product (Å), 19.7 kcal/mol from the start
C -1.722 -3.279 1.824
S -2.712 -1.825 1.414
S -1.301 -0.350 1.342
C 1.044 1.912 0.547
C 0.937 1.453 -0.703
C 1.824 0.366 -1.230
C -0.088 1.982 -1.661
H -1.059 -3.539 1.002
H -1.147 -3.099 2.728
H -2.426 -4.092 1.996
H 1.786 1.517 1.227
H 0.393 2.694 0.913
H -0.925 -0.481 0.062
H 2.534 0.027 -0.478
H 2.382 0.714 -2.103
H 1.232 -0.491 -1.558
H -0.700 2.758 -1.205
H -0.747 1.181 -2.004
H 0.394 2.395 -2.549

Changing bonds at start, saddle and product (Å; atoms numbered as listed): S3–C4 1.82, 2.60, 3.35; C5–H13 1.09, 1.31, 2.79; S3–H13 2.82, 1.67, 1.34


C=C(N)N(C=S)C(C)C → CC(C)[N+]1=C(N)CC1[S-] (ring closure (ring of 4))

Start (Å)
C -0.975 2.147 -1.150
C -0.913 0.821 -0.992
N -1.955 -0.076 -1.225
N 0.256 0.191 -0.485
C 1.431 0.477 -1.084
S 2.957 0.065 -0.643
C 0.103 -0.582 0.772
C 0.711 0.169 1.948
C 0.610 -2.009 0.645
H -0.171 2.771 -0.798
H -1.830 2.612 -1.617
H -1.670 -0.895 -1.742
H -2.770 0.354 -1.632
H 1.273 1.062 -1.986
H -0.974 -0.623 0.914
H 0.309 1.181 2.002
H 0.457 -0.350 2.872
H 1.793 0.224 1.863
H 0.148 -2.511 -0.205
H 0.342 -2.557 1.548
H 1.689 -2.039 0.525

Saddle point (Å), 33.7 kcal/mol above the start
C -0.281 2.084 -1.387
C -0.930 1.020 -0.701
N -2.247 0.798 -0.512
N 0.029 0.173 -0.376
C 1.136 0.659 -1.194
S 2.639 0.990 -0.533
C 0.029 -0.885 0.639
C 0.480 -0.348 1.990
C 0.866 -2.062 0.168
H 0.342 2.725 -0.783
H -0.771 2.551 -2.236
H -2.601 -0.132 -0.385
H -2.891 1.506 -0.809
H 1.050 0.273 -2.204
H -1.012 -1.208 0.720
H -0.139 0.495 2.296
H 0.394 -1.132 2.742
H 1.512 -0.012 1.926
H 0.514 -2.432 -0.794
H 0.795 -2.868 0.895
H 1.908 -1.765 0.067

Product (Å), 18.3 kcal/mol from the start
C -0.065 1.906 -1.470
C -0.923 1.074 -0.576
N -2.170 1.212 -0.112
N -0.064 0.130 -0.369
C 1.039 0.813 -1.223
S 2.495 1.264 -0.377
C -0.065 -1.034 0.506
C 0.335 -0.623 1.917
C 0.880 -2.070 -0.079
H 0.222 2.859 -1.035
H -0.427 2.018 -2.491
H -2.526 0.596 0.594
H -2.662 2.068 -0.282
H 1.188 0.184 -2.103
H -1.087 -1.427 0.503
H -0.349 0.124 2.322
H 0.322 -1.495 2.571
H 1.334 -0.191 1.893
H 0.572 -2.359 -1.083
H 0.886 -2.958 0.551
H 1.886 -1.655 -0.123

Changing bonds at start, saddle and product (Å; atoms numbered as listed): C1–C5 2.93, 2.02, 1.57